Isomers by computed energy, kcal/mol (electronic energies, gas phase; best shapes found; ±0.7 kcal/mol)

CCCC(C)(N)NC(C)=O < C[C@@]1(N)CCC[C@@](C)(O)N1 < CCCC(C)(O)NC(C)=N < CC(=O)CCCC(C)(N)N < CC(=N)CCCC(C)(N)O < C=C(O)CCCC(C)(N)N < C=CC[C@@](C)(O)N[C@H](C)N
0, 7, 10, 13, 18, 26, 30

C=C1CCO/C(=N\N)CO1 < C=C1CCOC1(CO)N=N < C=C(N=N)OCCC(C)=O ≈ CC1(CC=O)OC/C1=N/N < C=C1CCO/C(=N/N)CO1 ≈ C[C@@]12CCO[C@]1(N=N)CO2 < C=C[C@@]1(C)OC[C@]1(O)N=N < CC1(CCO)OC=C1N=N
0, 3, 6, 6, 7, 7, 19, 22

C=CCCC(N)=O < NC1=CC(O)CC1 < C=C(N)CCC=O < CCC1CC(=N)O1 < N[C@@]12CC[C@@H](C1)O2
0, 8, 15, 17, 23

CO/C(N)=C1/O[SiH]([O-])[SH+]C1=N < CSC1=C(C(N)=O)O[SiH2]ON1 < CO/C(N)=C1/O[SiH2]ONC1=S < CO/C(N)=C1/O[SiH2]ON=C1S < C[OH+]C(=N)C1=C([S-])NO[SiH2]O1
0, 1, 23, 26, 63

C=CC1C=C(O)C(=S)N1 < C=CC1CC(=O)C(=S)N1 < C=CC1CC(=O)C(S)=N1 < C=CC(=C)NC(=S)C=O < C=CC(=N)CC(=O)C=S < C=CC1C=C([O-])C(=S)[NH2+]1
0, 3, 8, 20, 26, 53

N#CCOC(N)C=O < NC(=O)COC1=NC1 < C=C=NOC(N)C=O < C=C(N=O)O/C=C/N
0, 16, 56, 64